Isomers, calculated energies in kcal/mol (gas phase, no zero-point energy; best shapes found; ±0.4 kcal/mol)

isomer,energy
CC[C@@H]1C(=O)CC[C@@]1(C)O,0.0
CCCC(=O)CCC(C)=O,1.5
CCCC1=CCC(C)(O)O1,9.1
CCCC1(O)CC=C(C)O1,9.2
C=C1CCC(O)(CCC)O1,10.1
CCC/C(O)=C/CC(C)=O,10.7
CC/C=C(\O)CCC(C)=O,14.1

---

isomer,energy
C/C=C1/CC/C(=N/N)CCO1,0.0
C/C=C/CC/C(CC=O)=N/N,2.9
C/C=C(/CCC#[N+][NH-])OCC,40.3